Computed activation energies (electronic energies, gas phase; relative to separate molecules; machine-learned potential, ±0.7 kcal/mol)

CO[Si@](C)(F)[C@H](N)[C@@H:1]([PH2:2])[Br:3]>>CO[Si@](C)(F)[C@H](N)[CH:1]=[PH2:2][Br:3]
broken C1–Br3; formed P2–Br3
Ea = 48.0 kcal/mol

CO[Si@](C)(F)[C@H:1]([NH2:2])[C@@H:3](P)[Br:4]>>CO[Si@](C)(F)[C@H:1]([NH:2][CH2:3]P)[Br:4]
broken C1–C3, N2–H5, C3–Br4; formed C1–Br4, N2–C3, C3–H5
Ea = 83.4 kcal/mol

CO[Si@](C)(F)[C@H:1](N)[C@H:2](Br)[PH2:3]>>Br[CH:2]=[PH:3].CO[Si](C)(F)[CH2:1]N
broken C1–C2, P3–H4; formed C1–H4
Ea = 96.7 kcal/mol

CO[Si@](C)(F)[C@H:1]([NH2:2])[C@@H:3](P)Br>>CO[Si](C)(F)[CH:1]=[NH:2].P[CH2:3]Br
broken C1–C3, N2–H4; formed C3–H4
Ea = 103.3 kcal/mol

C[BH:3]CN.N/[CH:1]=[CH:2]\Cl>>C[B:3](CN)[CH:1](N)[CH2:2]Cl
broken B3–H4; formed C1–B3, C2–H4
Ea = 11.8 kcal/mol

C[BH:3][CH2:4][NH2:5].N/[CH:1]=[CH:2]\Cl>>C[BH-:3]1[CH:2](Cl)[CH:1](N)[CH2:4][NH2+:5]1
broken B3–C4; formed C1–C4, C2–B3, B3–N5
Ea = 25.0 kcal/mol

N/C=[CH:1]\Cl.NC[BH:3][CH3:2]>>N/C=[C:1](\Cl)[BH:3]CN.[CH4:2]
broken C1–H4, C2–B3; formed C1–B3, H4–C2
Ea = 28.1 kcal/mol

C(/[NH2:1])=[CH:2]/[Cl:3].NC[BH:5][CH3:4]>>NC[BH:5][CH:2](C=[NH:1])[CH3:4].[ClH:3]
broken N1–H6, C2–Cl3, C4–B5; formed C2–C4, C2–B5, Cl3–H6
Ea = 32.5 kcal/mol